Loss of ketene, calculated (gas phase, electronic energies; products apart; closed-shell steps only; machine-learned potential, ±0.03 eV)

barrier, reaction energy in eV
CC(=O)OCNC(=O)C(N)[SiH3] → C=C=O.NC([SiH3])C(=O)NCO: 3.37, 1.67
CC(=O)C(N)C(=O)NCCl → C=C=O.NCC(=O)NCCl: 3.81, 1.34
CC(=O)C(N)C(=O)NCP(C)C → C=C=O.CP(C)CN/C(O)=C\N: 2.60, 2.55
NCC(=O)NCC=O → C=C=O.N=C(O)CN: 3.87, 1.24
CNC(=O)C(N)C(C)=O → C=C=O.CNC(=O)CN: 3.81, 1.36
C=NCC(C)(N)C(=C)O → C=C=O.C=NCC(C)N: 4.04, 0.90